Computed activation energies (electronic energies, gas phase; closed-shell steps only)

**CC(C)Cl**
→ C=CC.Cl: Ea = 2.46 ± 0.01 eV  (loss of hydrogen chloride)
→ CCCCl: Ea = 3.24 ± 0.01 eV
→ ClC1CC1.[H][H]: Ea = 5.23 ± 0.09 eV  (loss of hydrogen)
**FC(F)CCCl**
→ C=CC(F)F.Cl: Ea = 2.84 ± 0.02 eV  (loss of hydrogen chloride)
→ F.F/C=C\CCl: Ea = 2.99 ± 0.02 eV  (loss of hydrogen fluoride)
→ F.F/C=C/CCl: Ea = 2.99 ± 0.02 eV  (loss of hydrogen fluoride)
→ CC(Cl)C(F)F: Ea = 3.53 ± 0.02 eV
→ FCC(F)CCl: Ea = 4.37 ± 0.02 eV
→ C=CF.FCCl: Ea = 5.01 ± 0.02 eV
**ClCCc1ccncc1**
→ C=Cc1ccncc1.Cl: Ea = 2.63 ± 0.03 eV  (loss of hydrogen chloride)
→ ClCC=C1C=CNC=C1: Ea = 4.51 ± 0.03 eV  ([1,5] hydrogen shift)
**CC(=O)CC(Cl)C[Si](C)(C)C**
→ CC(=O)C/C=C/[Si](C)(C)C.Cl: Ea = 2.09 ± 0.03 eV  (loss of hydrogen chloride)
→ C=C(O)CC(Cl)C[Si](C)(C)C: Ea = 3.01 ± 0.04 eV  ([1,3] hydrogen shift)
→ C.C[Si](C)(C)CC(Cl)C=C=O: Ea = 3.91 ± 0.03 eV  (loss of methane)